Calculated reactions (gas phase, no zero-point energy; relative to the pair in contact; closed-shell steps only; from a machine-learned potential)

reactant: C=[N+]([O-])[O-].C[Si](C)(C)C1=CC(=O)OC1=O
product: C[Si](C)(C)C1=C([O-])OC(=O)C1C[N+](=O)[O-]
barrier: 5 ± 4 kJ/mol

reactant: C=[N+]([O-])[O-].C[Si](C)(C)C1=CC(=O)OC1=O
product: C=[N+]([O-])OC1C(=O)OC([O-])=C1[Si](C)(C)C
barrier: 28 ± 4 kJ/mol

reactant: C=[N+]([O-])[O-].CSCC#N
product: CC[N+](=O)[O-].N#CC[S-]
barrier: 137 ± 3 kJ/mol

reactant: C=[N+]([O-])[O-].CSCC#N
product: C[S-].N#CCC[N+](=O)[O-]
barrier: 138 ± 3 kJ/mol

reactant: C=[N+]([O-])[O-].CSCC#N
product: C=[N+]([O-])OC.N#CC[S-]
barrier: 149 ± 3 kJ/mol

reactant: C=[N+]([O-])[O-].CSCC#N
product: C=N[O-].CS(=O)CC#N
barrier: 206 ± 3 kJ/mol

reactant: C=[N+]([O-])[O-].NC1=CCC1
product: [NH2+]=C1CCC1CN([O-])[O-]
barrier: 147 ± 3 kJ/mol

reactant: C=[N+]([O-])[O-].NC1=CCC1
product: C[N+]([O-])([O-])C1(N)C=CC1
barrier: 194 ± 3 kJ/mol

reactant: C=[N+]([O-])[O-].NC1=CCC1
product: N/C([O-])=C/CCCN=O
barrier: 335 ± 9 kJ/mol

reactant: C=[N+]([O-])[O-].NC1=CCC1
product: [NH2+]=C=CCCCN([O-])[O-]
barrier: 335 ± 3 kJ/mol

reactant: C=[N+]([O-])[O-].NC1=CCC1
product: C=[N+]([O-])O/C([NH-])=C/CC
barrier: 364 ± 3 kJ/mol

reactant: C=[N+]([O-])[O-].ClC/C=C\Cc1ccccc1
product: C=CC(Cc1ccccc1)C[N+](=O)[O-].[Cl-]
barrier: 60 ± 4 kJ/mol

reactant: CO.[O-][N+]([O-])=C=CCF
product: CO/C(=C\CF)N([O-])O
barrier: 131 ± 3 kJ/mol

reactant: CC(=O)OCC(=O)OP(=O)([O-])O.O
product: CC(=O)O.O=C(CO)OP(=O)([O-])O
barrier: 303 ± 4 kJ/mol